Isomers, calculated energies in kcal/mol (gas phase, electronic energies; best shapes found; machine-learned potential, ±0.5 kcal/mol)

CC#C/C(O)=C/C(=O)CC(C)=O < CC#C/C(O)=C/C(=O)CC1CO1 < CC#CC(=O)/C=C(\O)CC1CO1 < C/C=C1/O/C1=C\C(=O)CC1CO1 < CC=C=C(O)[C@@H]1C(=O)[C@@H]1[C@@H]1CO1
0, 28, 29, 58, 70